[1,3] hydrogen shift, calculated (gas phase, no zero-point energy; closed-shell steps only; ±0.7 kcal/mol)

barrier, reaction energy in kcal/mol
CC(/C=C/O)CCl | CC(CCl)CC=O | 60.5 | -9.6
C/N=C(/C)C(CNO)=C(C)C | C=C(NC)C(CNO)=C(C)C | 63.4 | 1.8
CCOC(=O)/C(=C/O)C(O)=S | CCOC(=O)/C(=C/O)C(=O)S | 33.4 | -5.5
O=C1C[C@H]2O[C@@H]1ON=C2O | OC1=NOC2=C(O)CC1O2 | 86.3 | 46.7
CCN(C)C(N)=O | CCN(C)C(=N)O | 45.1 | 14.8
CCC(=C/C#N)/C=N/C | C/C=C(\C=N\C)CC#N | 78.1 | 0.4